Calculated reactions (electronic energies, gas phase; relative to separate molecules; from a machine-learned potential, ±0.6 kcal/mol)

From CN(C)/C=C/C(=O)O.[SiH4]
→ CN(C)/C=C/C(O)O[SiH3]: activation energy 40.6 kcal/mol
→ CN(C)C([SiH3])C=C(O)O: activation energy 45.1 kcal/mol
→ CN(C)/C=C/C(=O)O[SiH3].[H][H]: activation energy 46.8 kcal/mol
→ CN(C)CC([SiH3])C(=O)O: activation energy 49.3 kcal/mol

From CN(C)/C=C/c1ccccc1.[SiH4]
→ CN(C)C([SiH3])/C=C1/C=CC=CC1: activation energy 44.8 kcal/mol
→ CN(C)/C=C/C1=CCC=CC1[SiH3]: activation energy 46.8 kcal/mol
→ CN(C)C/C=C1\C=CC=CC1[SiH3]: activation energy 63.0 kcal/mol

From CN(C)/C=C\S(C)=O.[SiH4]
→ C[SH+]/C=C\N(C)C.[O-][SiH3]: activation energy 20.9 kcal/mol
→ CS/C=C\N(C)C.O[SiH3]: activation energy 29.3 kcal/mol
→ CN(C)C[CH-][S+](C)O[SiH3]: activation energy 29.7 kcal/mol
→ C=CN(C)C.CSO[SiH3]: activation energy 43.5 kcal/mol

From CS/C=C/N(C)C.[SiH4]
→ CSC([SiH3])CN(C)C: activation energy 46.3 kcal/mol
→ C=CSC.CN(C)[SiH3]: activation energy 46.9 kcal/mol
→ CS/C([SiH3])=C/N(C)C.[H][H]: activation energy 69.0 kcal/mol
→ C.CS/C=C/N(C)[SiH3]: activation energy 80.7 kcal/mol

From CC(=O)O/C=C/N(C)C.[SiH4]
→ CC(O[SiH3])O/C=C/N(C)C: activation energy 40.8 kcal/mol
→ CC(=O)OC([SiH3])[CH-][NH+](C)C: activation energy 51.2 kcal/mol

From C=CC/C=C/N(C)C.[SiH4]
→ C=CCC[CH-][N+](C)(C)[SiH3]: activation energy 43.1 kcal/mol

From CN(C)/C=C/C(F)F.[SiH4]
→ CN(C)CC([SiH3])C(F)F: activation energy 45.1 kcal/mol

From CC/C=C\N(C)C.[SiH4]
→ CCC([SiH3])CN(C)C: activation energy 44.3 kcal/mol
→ C=CCC.CN(C)[SiH3]: activation energy 50.3 kcal/mol
→ CCC([SiH3])[C]N(C)C.[H][H]: activation energy 62.6 kcal/mol
→ CC/C([SiH3])=C\N(C)C.[H][H]: activation energy 62.7 kcal/mol
→ CC([SiH3])/C=C\N(C)C.[H][H]: activation energy 76.5 kcal/mol